Isomers by computed energy, kcal/mol (electronic energies, gas phase; best shapes found; machine-learned potential)

C=COC(C)=O < CC(=O)CC=O < CC1OCC1=O < CC(=O)C1CO1 < C=C1OCC1O < C[C@@]12OC[C@@H]1O2
0.0, 1.7 ± 0.3, 21.5 ± 0.2, 23.3 ± 0.2, 33.3 ± 0.2, 45.4 ± 0.2

---

O=CN/C=C(\O)C#CS < O=C(C#CS)C/N=C/O < OC1NC=C(C#CS)O1 < N=CC(C#CS)OC=O < OC1NC=C(C2=CS2)O1
0.0, 9.7 ± 0.6, 12.2 ± 0.6, 12.4 ± 0.7, 25.4 ± 0.7